Substituent effects on [R]C(=C)C with methyl vinyl ether (addition), computed (electronic energies, gas phase; relative to separate molecules; lowest routes found)

R = methoxycarbonyl: C=C(C)C(=O)OC.C=COC → C=C(CC(C)OC)C(=O)OC

R,barrier / kcal/mol,reaction energy / kcal/mol
acetyl,37.5 ± 0.4,-21.9 ± 0.4
methoxycarbonyl,38.1 ± 0.4,-21.8 ± 0.4
chloromethyl,38.6 ± 0.6,-22.0 ± 0.6
oxiranyl,38.8 ± 0.4,-21.8 ± 0.4
cyclobutyl,39.2 ± 0.4,-21.3 ± 0.4
cyclopropyl,39.4 ± 0.4,-21.3 ± 0.4
formyl,39.5 ± 0.4,-21.9 ± 0.4
methylsulfonyl,39.8 ± 0.8,-21.5 ± 0.8
ethyl,40.3 ± 0.4,-20.9 ± 0.4
hydroxy,40.6 ± 0.3,-21.1 ± 0.3
hydroxymethyl,41.0 ± 0.4,-23.2 ± 0.4
isopropenyl,41.2 ± 0.4,-20.8 ± 0.4